Calculated reactions (gas phase, no zero-point energy; closed-shell steps only; machine-learned potential)

reaction, barrier (eV)
C=C=CC(N)N(N=C)C(C)=O >> C=C=CC=N.C=N/N=C(\C)O  1.35 ± 0.03
C=C=CC(N)N(N=C)C(C)=O >> C#CC.C=NN(C=N)C(C)=O  2.33 ± 0.03
C=C=CC(N)N(N=C)C(C)=O >> C=C=[C-]C([NH3+])N(N=C)C(C)=O  3.04 ± 0.03
C=C=CC(N)N(N=C)C(C)=O >> C=NN1C(=C)OC(=C)CC1N  3.06 ± 0.03
C=C=CC(N)N(N=C)C(C)=O >> CC(=O)N1NCCC#CC1N  3.26 ± 0.03
O=C(Cl)C1(Cl)CC1 >> C=C(CCl)C(=O)Cl  2.60 ± 0.09
O=C(Cl)C1(Cl)CC1 >> O=C=C(Cl)CCCl  3.34 ± 0.02
O=C(Cl)C1(Cl)CC1 >> O[C@@]1(Cl)[C@H]2C[C@]21Cl  3.50 ± 0.02
O=C(Cl)C1(Cl)CC1 >> Cl.O=C(Cl)C1=CC1  3.64 ± 0.02
CC#C[C@@](O)(P)[C@H](C)N >> CC#CC(=P)C(C)N.O  2.02 ± 0.03
CC#C[C@@](O)(P)[C@H](C)N >> C/C=C1/P[C@@]1(O)[C@H](C)N  2.56 ± 0.09
CC#C[C@@](O)(P)[C@H](C)N >> C=CC(O)(P)C#CC.N  3.07 ± 0.03
CC#C[C@@](O)(P)[C@H](C)N >> CC#CC(=O)C(C)N.P  3.31 ± 0.03
CC#C[C@@](O)(P)[C@H](C)N >> C[C@@H]1C[C@H](N)C(O)=C1P  3.34 ± 0.03
CC#C[C@@](O)(P)[C@H](C)N >> C#CC.CC(N)C(=O)P  3.40 ± 0.03
CC#C[C@@](O)(P)[C@H](C)N >> CC1=C[C@@](O)(P)[C@H](C)N1  3.62 ± 0.03
CCC(F)c1ccco1 >> C/C=C/c1ccco1.F  2.49 ± 0.03
CCC(F)c1ccco1 >> C=C.F/C=C1/CC=CO1  3.24 ± 0.03
CCC(F)c1ccco1 >> CC/C(F)=C/C=C\C=O  3.56 ± 0.03
CCC(F)c1ccco1 >> C[C@@H]1[C@H](F)[C@@]12C=CCO2  3.62 ± 0.03
CCC(F)c1ccco1 >> F[C@@H]1CC[C@@]12C=CCO2  3.66 ± 0.03
CCC(F)c1ccco1 >> CCC(F)C=C=CC=O  3.91 ± 0.03
CCC(F)c1ccco1 >> F[C@@H]1CC[C@H]2[CH-]C=C1[OH+]2  6.13 ± 0.03
O=C(CCO)O/N=C/c1ccc(C(F)(F)F)cc1 >> N#Cc1ccc(C(F)(F)F)cc1.O=C(O)CCO  1.79 ± 0.05
O=C(CCO)O/N=C/c1ccc(C(F)(F)F)cc1 >> O/N=C/c1ccc(C(F)(F)F)cc1.O=C=CCO  3.34 ± 0.05
O=C(CCO)O/N=C/c1ccc(C(F)(F)F)cc1 >> C=O.CC(=O)O/N=C/c1ccc(C(F)(F)F)cc1  4.14 ± 0.06
C[C@@H]1C[C@@]1(C)[C@@H](O)Cl >> C[C@@H]1C[C@@]1(C)C=O.Cl  1.10 ± 0.02
C[C@@H]1C[C@@]1(C)[C@@H](O)Cl >> CCCC(C)(Cl)C=O  2.76 ± 0.02
C[C@@H]1C[C@@]1(C)[C@@H](O)Cl >> C/C(=C\Cl)CC(C)O  3.67 ± 0.02
C=C=CC1(O)NC=C1Cl >> C=C=C/C(O)=C(/Cl)C=N  0.99 ± 0.03
C=C=CC1(O)NC=C1Cl >> C=C=C/C(O)=C(\Cl)C=N  1.16 ± 0.03
C=C=CC1(O)NC=C1Cl >> C=C=CC(=O)N/C=C/Cl  2.16 ± 0.03
CC(C)(C)CC(=O)O/N=C/CCO >> C=C/C=N/OC(=O)CC(C)(C)C.O  2.87 ± 0.04
CC#CC(C)F >> C=CC#CC.F  2.61 ± 0.02
CC#CC(C)F >> CC=C=C(C)F  2.74 ± 0.02
CC#CC(C)F >> C=C=C=CC.F  3.03 ± 0.02
CC#CC(C)F >> CC1=C(F)C1C  3.35 ± 0.09
CC#CC(C)F >> C=C=C=C(C)F.[H][H]  3.72 ± 0.02
CC#CC(C)F >> C#CC.C=CF  4.85 ± 0.02
C#C[C@@H](Br)[C@@H](C)O >> C=C=CBr.CC=O  2.13 ± 0.02
C#C[C@@H](Br)[C@@H](C)O >> CC(O)C=C=CBr  2.45 ± 0.09
C#C[C@@H](Br)[C@@H](C)O >> Br.C#CC(C)C=O  2.52 ± 0.02
C#C[C@@H](Br)[C@@H](C)O >> C#C[C@H](O)[C@H](C)Br  2.52 ± 0.02
C#C[C@@H](Br)[C@@H](C)O >> C=C1O[C@H](C)[C@@H]1Br  3.37 ± 0.02
C#C[C@@H](Br)[C@@H](C)O >> C[C@H]1OC[C-]2[Br+][C@H]21  3.42 ± 0.02
NC(=O)CC(=O)O/N=C/c1ccc(Cl)cc1 >> O=C1CC(O)(O/N=C/c2ccc(Cl)cc2)N1  2.55 ± 0.05
NC(=O)CC(=O)O/N=C/c1ccc(Cl)cc1 >> [NH3+]/C([O-])=C\C(=O)O/N=C/c1ccc(Cl)cc1  2.91 ± 0.05
C=CC(O)C(C)(O)O >> C=CC(O)C(C)=O.O  1.91 ± 0.01
C=CC(O)C(C)(O)O >> C/C=C\O.CC(=O)O  1.97 ± 0.01
C=CC(O)C(C)(O)O >> C/C=C/O.C=C(O)O  2.79 ± 0.01
C=CC(O)C(C)(O)O >> C=CC(O)C(=C)O.O  3.22 ± 0.01
C=CC(O)C(C)(O)O >> C.C=CC(O)C(=O)O  3.61 ± 0.02
C=CC(O)C(C)(O)O >> C=C=CC(C)(O)O.O  3.63 ± 0.02